Calculated reactions and barriers (electronic energies, gas phase; products apart; machine-learned potential, ±2 kJ/mol)

reactant: C[C@@H]1C[C@H](O)[C@:1]1([CH3:2])[Br:3]
product: C[C@@H]1C[C@H](O)[C:1]1=[CH2:2].[BrH:3]
bonds: broken C1–Br3, C2–H4; formed Br3–H4
barrier: 187 kJ/mol
reaction energy: +111 kJ/mol

reactant: C[C@@H]1[CH2:1][C@H:2]([OH:3])[C@:4]1(C)[Br:5]
product: C[C@@H]1[CH2:1][C@@:4]1(C)[CH:2]=[O:3].[BrH:5]
bonds: broken C1–C2, O3–H6, C4–Br5; formed C1–C4, Br5–H6
barrier: 197 kJ/mol
reaction energy: +63 kJ/mol

reactant: C[C@@H]1C[C@H:1]([OH:2])[C@:3]1(C)Br
product: C[C@H](C[CH:1]=[O:2])[C@@H:3](C)Br
bonds: broken C1–C3, O2–H4; formed C3–H4
barrier: 333 kJ/mol
reaction energy: -37 kJ/mol

reactant: C[C@H]1[C@@](C)(Br)[C@@H:2]([OH:3])[CH2:1]1
product: CC(C(C)(Br)[CH:2]=[O:3])[CH3:1]
bonds: broken C1–C2, O3–H4; formed C1–H4
barrier: 338 kJ/mol
reaction energy: -38 kJ/mol

* * *

reactant: CNC[C:1](OC)([F:2])[SH:3]
product: CNC[C:1](OC)=[S:3].[FH:2]
bonds: broken C1–F2, S3–H4; formed F2–H4
barrier: 152 kJ/mol
reaction energy: +6 kJ/mol

reactant: CNC[C:1](F)([SH:2])[O:3]C
product: CNC[C:1](F)=[S:2].C[OH:3]
bonds: broken C1–O3, S2–H4; formed O3–H4
barrier: 167 kJ/mol
reaction energy: +72 kJ/mol

reactant: CN[CH2:1][C:2](F)(OC)[SH:3]
product: CN/[CH:1]=[C:2](/F)OC.[SH2:3]
bonds: broken C1–H4, C2–S3; formed S3–H4
barrier: 247 kJ/mol
reaction energy: +100 kJ/mol

reactant: C[NH:1]CC(F)(S)[O:2][CH3:3]
product: C[N:1](CC(F)(S)[OH:2])[CH3:3]
bonds: broken N1–H4, O2–C3; formed N1–C3, O2–H4
barrier: 273 kJ/mol
reaction energy: -32 kJ/mol

reactant: CO[C:3](F)([CH2:2][NH:1]C)[SH:4]
product: CO[C:3](F)([NH:1]C)[CH2:2][SH:4]
bonds: broken N1–C2, C3–S4; formed N1–C3, C2–S4
barrier: 299 kJ/mol
reaction energy: -39 kJ/mol

reactant: CN[CH2:1][C:2](F)(S)[O:3]C
product: CN/[CH:1]=[C:2](/F)S.C[OH:3]
bonds: broken C1–H4, C2–O3; formed O3–H4
barrier: 322 kJ/mol
reaction energy: +95 kJ/mol

* * *

reactant: N=C(F)C(N[OH:2])=[O:1]
product: N=C(F)/C(=[NH+]/[O-:2])[OH:1]
bonds: broken O2–H3; formed O1–H3
barrier: 88 kJ/mol
reaction energy: +46 kJ/mol

reactant: O=C(C(F)=[NH:1])[NH:2]O
product: [O-]/C(C(F)=[NH2+:1])=[N:2]\O
bonds: broken N2–H3; formed N1–H3
barrier: 135 kJ/mol
reaction energy: +82 kJ/mol

reactant: N=C(F)C(=[O:1])[NH:2]O
product: N=C(F)/C([OH:1])=[N:2]\O
bonds: broken N2–H3; formed O1–H3
barrier: 211 kJ/mol
reaction energy: +33 kJ/mol

reactant: O=C(NO)[C:2](=[NH:1])[F:3]
product: O=C(NO)[C:2]#[N:1].[FH:3]
bonds: broken N1–H4, C2–F3; formed F3–H4
barrier: 226 kJ/mol
reaction energy: +41 kJ/mol

* * *

reactant: [Cl][Al-:4]([Cl])([Cl])[Br+:3][CH:2]1C[S:1]1
product: [Cl][Al-:4]([Cl])([Cl])[C:2]1([Br:3])C[SH+:1]1
bonds: broken C2–H5, Br3–Al4; formed S1–H5, C2–Al4
barrier: 187 kJ/mol
reaction energy: +78 kJ/mol